Isomers, calculated energies in kcal/mol (electronic energies, gas phase; best shapes found; from a machine-learned potential, ±0.6 kcal/mol)

CC1OCN(C)C1=O < COC1=NCOC1C < C=C/C(=N\CO)OC < C=NC(OC)C(C)=O < C=NC(C)(C=O)OC
0.0, 16.0, 30.8, 31.4, 35.2

CSc1ccoc1/C=C/S < CSC1=CCO/C1=C\C=S < CSC1=CCO/C1=C/C=S < CSC1=CCOC1=C=CS < CSC1=C(C2=CS2)OCC1 < C=C/C(=[S+]/C)C([O-])=C=CS
0.0, 8.2, 10.3, 32.4, 48.8, 70.7

CC#CC#CC(=O)F < O=C(F)C=C=C1C=C1 < O=C(F)C#CC1=CC1 < O=C=C=C=C1CC1F < O=C(F)C1=C=C=CC1 < O=C1C(F)=C1C1=CC1 < OC(F)=C=C1C2=CC12 < FC1=C=C=C2CC2O1
0.0, 24.4, 25.0, 30.5, 46.2, 50.9, 78.4, 81.5

NC(=O)C(O)Cl < N=C(O)C(O)Cl < N/C(O)=C(\O)Cl
0.0, 15.4, 26.9